Calculated reaction energies (gas phase, no zero-point energy; products apart; closed-shell steps only; machine-learned potential, ±0.6 kcal/mol)

From CCC1(C(F)=S)CC1
  C=CC(CC)C(F)=S   ΔE = 0 kcal/mol
  C/C=C(/CC)C(F)=S   ΔE = -5 kcal/mol
  CCC(=C=S)CCF   ΔE = +6 kcal/mol
  C=C.FC(S)=C1CC1   ΔE = +51 kcal/mol  (loss of ethylene)
  CC[C@]12C[C@@H]1[C@]2(F)S   ΔE = +29 kcal/mol